Computed reactions and their energies (electronic energies, gas phase; ±0.7 kcal/mol)

CC1=CC(O)C(=S)NN1C
→ CC1=CC(O)C(S)=NN1C: ΔE = -1 kcal/mol
→ C/N=C(\C)[C@H]1SC(=N)[C@H]1O: ΔE = -8 kcal/mol
→ CC1=C[C@H]2O[C@@]2(S)NN1C: ΔE = 28 kcal/mol
→ C=N/C(C)=C\C(O)C(=N)S: ΔE = 1 kcal/mol